Easiest reactions found, calculated (gas phase, no zero-point energy; reactants and products apart)

From C[C@@H]1O[C@@H](N)[C@H]1F
  CC=O.N/C=C\F   barrier 43.8 ± 0.5 kcal/mol   ΔE = 11.2 ± 0.5 kcal/mol
  C[C@@H]1O[C@H]1C=N.F   barrier 53.1 ± 0.5 kcal/mol   ΔE = 16.1 ± 0.5 kcal/mol
  C/C=C/F.NC=O   barrier 56.2 ± 0.5 kcal/mol   ΔE = -4.4 ± 0.5 kcal/mol
  C[C@H](O)[C@H](F)C=N   barrier 57.4 ± 0.5 kcal/mol   ΔE = -6.5 ± 0.5 kcal/mol
  CC1=CC(N)O1.F   barrier 68.6 ± 0.5 kcal/mol   ΔE = 13.4 ± 0.5 kcal/mol
  C[C@H]1C[C@](N)(F)O1   barrier 73.6 ± 0.5 kcal/mol   ΔE = -12.7 ± 0.5 kcal/mol

---

From CCC(=S)C1=CCC=N1
  CCC(=S)C1=NCC=C1   barrier 26.2 ± 0.6 kcal/mol   ΔE = -2.1 ± 0.6 kcal/mol
  CCC(=S)C1=NC=CC1   barrier 26.3 ± 0.6 kcal/mol   ΔE = -2.0 ± 0.6 kcal/mol
  C/C=C(\S)C1=CCC=N1   barrier 63.0 ± 0.6 kcal/mol   ΔE = 1.3 ± 0.6 kcal/mol
  S=C1CCC2CCN=C12   barrier 83.6 ± 0.7 kcal/mol   ΔE = -5.5 ± 0.6 kcal/mol

---

From C=C=C1SC(C)CP1CC
  C=C.C=CC1=PCC(C)S1   barrier 44.8 ± 0.7 kcal/mol   ΔE = 11.1 ± 0.7 kcal/mol
  C=CCP(CC)C(=S)C=C   barrier 55.1 ± 0.7 kcal/mol   ΔE = 7.3 ± 0.7 kcal/mol
  C=CC(=S)P(/C=C/C)CC   barrier 77.0 ± 0.7 kcal/mol   ΔE = 5.2 ± 0.7 kcal/mol

---

From CC(O)C(=O)Br.N=CC12CC1=N2
  C[C@@H](O)[C@](O)(Br)/N=C\[C@]12CC1=N2   barrier 39.9 ± 0.8 kcal/mol   ΔE = 5.6 ± 0.8 kcal/mol

---

From O[C@@]1(Cl)C[C@@H](S)N1
  Cl.O=C1CC(S)N1   barrier 12.0 ± 0.5 kcal/mol   ΔE = -4.8 ± 0.5 kcal/mol
  Cl.OC1=CC(S)N1   barrier 28.1 ± 0.5 kcal/mol   ΔE = 25.6 ± 0.5 kcal/mol
  NC(O)(Cl)CC=S   barrier 35.4 ± 0.5 kcal/mol   ΔE = -7.0 ± 0.5 kcal/mol
  CC(S)NC(=O)Cl   barrier 74.8 ± 2.1 kcal/mol   ΔE = -28.1 ± 0.5 kcal/mol

---

From C=C=CNC(C)O
  C=CC=N.CC=O   barrier 30.0 ± 0.5 kcal/mol   ΔE = -3.1 ± 0.5 kcal/mol
  C=C=CN.CC=O   barrier 45.5 ± 0.5 kcal/mol   ΔE = 15.2 ± 0.5 kcal/mol
  C#CC.CC(=N)O   barrier 50.5 ± 0.5 kcal/mol   ΔE = 2.0 ± 0.5 kcal/mol
  C=CC=N.C=CO   barrier 56.9 ± 0.5 kcal/mol   ΔE = 6.1 ± 0.5 kcal/mol
  C=C=C/N=C/C.O   barrier 59.8 ± 0.5 kcal/mol   ΔE = 12.4 ± 0.5 kcal/mol
  C=C=CNC=C.O   barrier 60.8 ± 0.5 kcal/mol   ΔE = 17.8 ± 0.5 kcal/mol

---

From CC(N)C=N.O=c1osnc1C1CO1
  C[C@@H](N)/C=[NH+]/C(=O)/C(=N\S[O-])[C@@H]1CO1   barrier 21.0 ± 1.0 kcal/mol   ΔE = -1.6 ± 1.0 kcal/mol

---

From CC(F)(CC#N)OC#N
  C/C(F)=C\C#N.N=C=O   barrier 37.1 ± 0.6 kcal/mol   ΔE = -6.9 ± 0.6 kcal/mol
  C=C(F)CC#N.N=C=O   barrier 38.6 ± 0.6 kcal/mol   ΔE = -1.9 ± 0.6 kcal/mol
  C/C(F)=C/C#N.N=C=O   barrier 38.8 ± 0.6 kcal/mol   ΔE = -5.9 ± 0.6 kcal/mol
  C/C(F)=C\C#N.N#CO   barrier 56.2 ± 0.6 kcal/mol   ΔE = 17.7 ± 0.6 kcal/mol
  CC(F)(CC#N)N=C=O   barrier 59.8 ± 0.6 kcal/mol   ΔE = -24.8 ± 0.6 kcal/mol
  C/C(=C\C#N)OC#N.F   barrier 63.3 ± 0.6 kcal/mol   ΔE = 17.6 ± 0.6 kcal/mol